Lowest calculated barriers found (gas phase, electronic energies; ±0.7 kcal/mol)

# CC1=N[C@@]2(Cl)C[Si@@]2(C)CO1

| product | barrier (kcal/mol) | reaction energy (kcal/mol) | kind |
|---|---|---|---|
| C=[Si](C)C/C(Cl)=N\C(C)=O | 36 | -5 |  |
| C=C1N=C(C)OC[Si]1(C)Cl | 37 | -55 |  |
| C=C1N=C(Cl)[Si](C)(C)CO1 | 49 | -19 |  |
| C=C1N[C@@]2(Cl)C[Si@@]2(C)CO1 | 66 | 11 | [1,3] hydrogen shift |